Substituent effects on [R]CC(=O)O with 1,3-butadiene (addition), calculated (gas phase, electronic energies; relative to separate molecules; lowest routes found; machine-learned potential)

R = trifluoromethyl: C=CC=C.O=C(O)CC(F)(F)F → C=CCCO/C(O)=C\C(F)(F)F

barrier, eV
C=CC=C.CC(=O)O → C=CCCOC(=C)O: 2.31 ± 0.01
C=CC=C.O=C(O)CC(F)(F)F → C=CCCO/C(O)=C\C(F)(F)F: 2.22 ± 0.04
C=CC=C.COCCC(=O)O → C=CCCO/C(O)=C\COC: 2.28 ± 0.02
C=CC=C.O=C(O)Cc1ccc(C(F)(F)F)cc1 → C=CCCO/C(O)=C\c1ccc(C(F)(F)F)cc1: 2.03 ± 0.06
C=CC=C.O=C(O)CBr → C=CCCO/C(O)=C\Br: 2.22 ± 0.03
C=CC=C.O=C(O)CCl → C=CCCO/C(O)=C\Cl: 2.20 ± 0.03